Easiest reactions found, calculated (gas phase, electronic energies; reactants and products apart; closed-shell steps only; machine-learned potential)

reaction, barrier, reaction energy (kcal/mol)
OC1=CC1 -> C=C[C]O | 28.5 ± 0.2 | 6.2 ± 0.2
OC1=CC1 -> CC=C=O | 56.8 ± 0.2 | -42.7 ± 0.2
OC1=CC1 -> O=C1CC1 | 61.2 ± 0.3 | -22.3 ± 0.2
OC1=CC1 -> O=C1C=C1.[H][H] | 75.3 ± 0.2 | 17.6 ± 0.2
OC1=CC1 -> OC1C=C1 | 86.3 ± 0.4 | -1.8 ± 0.2
C=C=NC1C=C1.FC1C=CN1 -> C=C=N[C@H]1C[C@@H]1[C@@H]1C=N[C@@H]1F | 23.1 ± 0.8 | -56.5 ± 0.8
C=C=NC1C=C1.FC1C=CN1 -> C=C(NC1C=C1)[C@H]1C=N[C@H]1F | 29.3 ± 0.8 | -37.4 ± 0.8
C=C=NC1C=C1.FC1C=CN1 -> C=C=N[C@H]1C[C@H]1[C@H]1C=N[C@H]1F | 30.0 ± 0.8 | -57.0 ± 0.8
C=C=NC1C=C1.FC1C=CN1 -> C/C(=N\C1C=C1)[C@H]1C=N[C@H]1F | 32.2 ± 0.8 | -41.0 ± 0.8
CSC1=CC1[N+](=O)[O-] -> CSC1=CC1ON=O | 33.2 ± 0.6 | 3.5 ± 0.6
CSC1=CC1[N+](=O)[O-] -> CSC1(ON=O)C=C1 | 34.2 ± 0.6 | 9.4 ± 0.6
CSC1=CC1[N+](=O)[O-] -> CSc1cc[n+]([O-])o1 | 34.3 ± 0.6 | -32.9 ± 0.6
CSC1=CC1[N+](=O)[O-] -> CS(=O)C1=CC1N=O | 80.7 ± 0.6 | 18.6 ± 0.6
O=[N+]([O-])CSCc1ccccc1 -> O=NOCSCc1ccccc1 | 53.9 ± 0.8 | 1.7 ± 0.8
O=[N+]([O-])CSCc1ccccc1 -> C=C1C=CC=CC1.O=[N+]([O-])C=S | 57.1 ± 0.9 | 61.6 ± 0.8
O=[N+]([O-])CSCc1ccccc1 -> O=[N+](C[S-])OCc1ccccc1 | 70.0 ± 2.2 | 45.7 ± 0.8
O=[N+]([O-])CSCc1ccccc1 -> O=NCS(=O)Cc1ccccc1 | 88.6 ± 2.2 | 15.2 ± 0.8
CS(=O)C1C=C1[N+](=O)[O-] -> C#CC(ON=O)S(C)=O | 48.4 ± 0.6 | -22.9 ± 0.6
CS(=O)C1C=C1[N+](=O)[O-] -> CS(=O)C1C2=[N+]([O-])OC21 | 55.6 ± 0.7 | 32.8 ± 0.6
CS(=O)C1C=C1[N+](=O)[O-] -> CS(=O)(=O)C1C=C1N=O | 66.2 ± 0.9 | -24.5 ± 0.6
C#CCCSC[SiH3] -> C1=C[SiH2]CSCC1 | 55.5 ± 0.5 | -37.1 ± 0.5
C=CCC(N)CN -> C=CC.N=CCN | 53.8 ± 0.5 | 19.1 ± 0.5
C=CCC(N)CN -> C[C@H]1C[C@H](N)CN1 | 57.0 ± 0.5 | -11.1 ± 0.5
C=CCC(N)CN -> NC1CCCNC1 | 66.0 ± 0.5 | -13.9 ± 0.5
C=CCC(N)CN -> C[C@H]1C[C@H](CN)N1 | 74.0 ± 0.5 | 6.1 ± 0.5
C=CCC(N)CN -> C=CCC(=C)N.N | 77.7 ± 0.5 | 9.0 ± 0.5
C=CCC(N)CN -> C=CCCN.C=N | 108.3 ± 0.5 | 25.0 ± 0.5
NPC(S)CO.[SiH3]CC1CC1 -> NPC(S)CO[SiH2]CC1CC1.[H][H] | 38.3 ± 0.8 | -18.6 ± 0.8
CO[C@H]1N[C@H]1Cl.FC1=C(Cl)B1 -> COC1C(Cl)[NH+]1[BH-]1C(F)=C1Cl | -1.6 ± 0.8 | -13.3 ± 0.8
C1=C[C@H]2CC[C@@H]1CS2 -> C1=CCCC=C1.C=S | 46.6 ± 0.6 | 39.5 ± 0.6
C1=C[C@H]2CC[C@@H]1CS2 -> C1=CCSC=C1.C=C | 62.7 ± 0.6 | 36.4 ± 0.6
C1=C[C@H]2CC[C@@H]1CS2 -> S=CC1CC=CCC1 | 63.2 ± 0.6 | 12.0 ± 0.6
C1=C[C@H]2CC[C@@H]1CS2 -> SCC1C=C=CCC1 | 80.4 ± 0.6 | 53.3 ± 0.6
C1=C[C@H]2CC[C@@H]1CS2 -> C=CC1CC=CCS1 | 86.2 ± 0.6 | 15.8 ± 0.6
FC(F)(F)C1C=C1Cl -> FC(F)(F)C=C=CCl | 58.2 ± 2.1 | -15.1 ± 0.6
FC(F)(F)C1C=C1Cl -> C#CC(Cl)C(F)(F)F | 62.7 ± 2.1 | -12.2 ± 0.6
FC(F)(F)C1C=C1Cl -> FC(F)=C/C=C(\F)Cl | 82.5 ± 0.6 | -17.2 ± 0.6
FC(F)(F)C1C=C1Cl -> FC1C=C(Cl)C1(F)F | 86.1 ± 0.6 | -13.5 ± 0.6
FC(F)(F)C1C=C1Cl -> F.FC(F)=C1C=C1Cl | 87.9 ± 0.6 | 42.7 ± 0.6
CC1(F)COC1(C)C -> C=C(C)C(C)(F)CO | 62.7 ± 0.6 | -4.5 ± 0.6
CC1(F)COC1(C)C -> C=O.CC(C)=C(C)F | 62.9 ± 0.6 | 15.5 ± 0.6
CC1(F)COC1(C)C -> C=C1COC1(C)C.F | 64.2 ± 0.6 | 19.6 ± 0.6
CC1(F)COC1(C)C -> CC1=COC1(C)C.F | 67.3 ± 0.6 | 19.9 ± 0.6
CC1(F)COC1(C)C -> C=C(C)F.CC(C)=O | 72.0 ± 0.6 | 3.2 ± 0.6